Computed reactions, easiest found (electronic energies, gas phase; products apart, ions in contact; closed-shell steps only; from a machine-learned potential)

**CNC(=S)N(C)SN**

| product | barrier (kJ/mol) | reaction energy (kJ/mol) | kind |
|---|---|---|---|
| C/N=C(\[S-])[NH+](C)SN | 186 ± 2 | +114 ± 2 | [1,3] hydrogen shift |
| C/N=C(/S)N(C)SN | 188 ± 2 | +89 ± 2 | [1,3] hydrogen shift |
| C/N=C(\[S-])NC.[NH2+]=S | 220 ± 9 | +200 ± 9 | dissociation |
| C/N=C(/[S-])NC.[NH2+]=S | 239 ± 9 | +223 ± 9 | dissociation |
| CNC(=S)NC.N=S | 260 ± 2 | +153 ± 9 |  |
| CN=S.CNC(N)=S | 263 ± 2 | +132 ± 9 |  |
| C[NH+](C)/C([S-])=N/SN | 336 ± 2 | +92 ± 2 | [1,3] shift of a group |

**CC/N=C(\OC)N(C)N**

| product | barrier (kJ/mol) | reaction energy (kJ/mol) | kind |
|---|---|---|---|
| C.C/C=N/C(=O)N(C)N | 276 ± 3 | -61 ± 3 | loss of methane |
| CCN(C)/C(=N/N)OC | 321 ± 3 | -5 ± 3 | [1,3] shift of a group |
| C=O.CC/N=C/N(C)N | 355 ± 3 | +64 ± 3 | loss of formaldehyde |

**CNC(C)(F)CC(C)C**

| product | barrier (kJ/mol) | reaction energy (kJ/mol) | kind |
|---|---|---|---|
| C/N=C(/C)CC(C)C.F | 150 ± 3 | +59 ± 3 | loss of hydrogen fluoride |
| CN/C(C)=C\C(C)C.F | 155 ± 3 | +77 ± 3 | loss of hydrogen fluoride |
| C/N=C(\C)CC(C)C.F | 155 ± 3 | +57 ± 3 | loss of hydrogen fluoride |
| C/N=C(/C)F.CC(C)C | 428 ± 3 | +67 ± 3 |  |
| C.C/N=C(/F)CC(C)C | 447 ± 3 | +63 ± 3 | loss of methane |
| C/N=C(\C)F.CC(C)C | 453 ± 3 | +71 ± 3 |  |

**C=CC(=N)C(N)(NC)C(=C)C**

| product | barrier (kJ/mol) | reaction energy (kJ/mol) | kind |
|---|---|---|---|
| C=CC(=N)/C(=N/C)C(=C)C.N | 260 ± 3 | +41 ± 3 | loss of ammonia |
| C=CC(=N)/C(=N\C)C(=C)C.N | 270 ± 3 | +41 ± 3 | loss of ammonia |